Calculated relative energies of isomers, kcal/mol (gas phase, no zero-point energy; best shapes found; ±0.8 kcal/mol)

N#C/C=C\NB1NN1C(N)N < N#C/C=C/NB1NN1C(N)N < N#CC1C=[NH+][B-]12NN2C(N)N
0.0, 3.1, 30.3